Hydrogen shift, calculated (gas phase, no zero-point energy; closed-shell steps only; ±0.6 kcal/mol)

barrier, reaction energy in kcal/mol
- CC1=NC(=O)N=C(CF)NC1 → CC1=C[NH+]=C(CF)NC([O-])=N1: 52, 18
- C=C1C(C)=CCCN1C → C=C1[C-](C)C=CC[NH+]1C: 62, 45
- C/N=C1\CN(C)OC1C → C[N-]C1=C(C)O[NH+](C)C1: 67, 57
- CC1=C(C)N(C)OC1 → CC1=C(C)[NH+](C)O[CH-]1: 68, 53
- CC[C@@H]1[C@@H](C)NC[C@H]1Cl → CC[C@H]1[C-](Cl)C[NH2+][C@@H]1C: 73, 66
- CC[C@H]1CO[C@@H]1C → CC[C-]1C[OH+]C1C: 88, 86